Lowest calculated barriers found (electronic energies, gas phase; products apart, ions in contact)

reaction, barrier, reaction energy (kJ/mol)
OCC/C(O)=C\Br>>C=C(O)CBr.C=O  188 ± 2  81 ± 2
OCC/C(O)=C\Br>>O=C(CBr)CCO  238 ± 2  -44 ± 2
OCC/C(O)=C\Br>>Br.OC1=COCC1  264 ± 2  64 ± 2
OCC/C(O)=C\Br>>C=C/C(O)=C\Br.O  302 ± 2  52 ± 2
OCC/C(O)=C\Br>>C=C(O)C(Br)CO  307 ± 3  -3 ± 2
OCC/C(O)=C\Br>>O/C=C(/Br)CCO  386 ± 2  1 ± 2
OCC/C(O)=C\Br>>C/C(O)=C\Br.C=O  406 ± 2  85 ± 2
OCC/C(O)=C\Br>>CCO.O=C=CBr  410 ± 2  104 ± 2
C/[S+]=C1\OC[BH-](C)O1>>CSC(=O)OB(C)C  154 ± 2  -156 ± 2
C/C=C(/CN)N=O>>C=C/C(CN)=N\O  102 ± 2  -54 ± 2
C/C=C(/CN)N=O>>CC1ON=C1CN  157 ± 2  -14 ± 2
C/C=C(/CN)N=O>>C/C=C(/C=[NH2+])N[O-]  209 ± 2  111 ± 9
C=C=C1OC1CF>>C=C1C(=O)C1CF  126 ± 9  -65 ± 2
C=C=C1OC1CF>>C=C=C(O)/C=C\F  252 ± 2  -100 ± 2
C=C=C1OC1CF>>FCC1C#CCO1  275 ± 2  153 ± 2
C=CC1C=C(N)SCS1>>C=C/C=C/C(N)=S.C=S  114 ± 3  98 ± 3
C=CC1C=C(N)SCS1>>NC1=C[C@@H]2C[C@@H]2SCS1  229 ± 3  38 ± 3
C=CC1C=C(N)SCS1>>C[C@@H]1[C@@H]2SCSC(=N)[C@H]12  240 ± 3  7 ± 3
C=CC1C=C(N)SCS1>>C[C@@H]1[C@H]2SCSC(=N)[C@@H]12  278 ± 3  6 ± 3
C=CC1C=C(N)SCS1>>C=CC(C=C=N)SCS  306 ± 3  107 ± 3
C=CC1C=C(N)SCS1>>C#C.NC1C=CSCS1  334 ± 3  177 ± 3
C=NC(CC)C(=N)Br>>C=[NH+]C(C#N)CC.[Br-]  155 ± 2  57 ± 3
C=NC(CC)C(=N)Br>>CC/C=N/C.N#CBr  228 ± 3  79 ± 2
C=NC(CC)C(=N)Br>>C/N=C/C(=N)Br.C=C  234 ± 2  104 ± 2
C=NC(CC)C(=N)Br>>CC/C=N\C.N#CBr  240 ± 2  95 ± 2
C=NC(CC)C(=N)Br>>CCC1=NCNC1Br  266 ± 2  -75 ± 2